Computed barriers and reaction energies (gas phase, electronic energies; products apart; machine-learned potential, ±0.8 kcal/mol)

CNCC/C=[C:2](/C#[CH:1])[S:3]C#[N:4]>>CNCCC=[C:2]=C=[CH:1][N:4]=C=[S:3]
broken C2–S3; formed C1–N4
energy change 2.7 kcal/mol; activation energy 35.1 kcal/mol

C#C/C(=C/[CH2:1]CNC)[S:2][C:3]#N>>C#CC(/C=[CH:1]/CNC)=[S:2].N#[CH:3]
broken C1–H4, S2–C3; formed C3–H4
energy change 18.4 kcal/mol; activation energy 51.5 kcal/mol